Substituent effects on [R]C1CC1=O (retro-[2+1] cycloaddition), calculated (gas phase, no zero-point energy; products apart; lowest routes found; machine-learned potential)

R = 2-furyl: O=C1CC1c1ccco1 → C=Cc1ccco1.[C-]#[O+]

R,barrier / kcal/mol,reaction energy / kcal/mol
cyano,24 ± 1,-21 ± 1
methylsulfonyl,27 ± 1,-16 ± 1
4-pyridyl,27 ± 1,-20 ± 1
vinyl,28 ± 1,-22 ± 1
ethynyl,28 ± 1,-21 ± 1
2-furyl,29 ± 1,-22 ± 1
mercapto,30 ± 1,-20 ± 1
hydroxy,31 ± 1,-26 ± 1
2-thienyl,32 ± 2,-21 ± 1
methylsulfinyl,32 ± 1,-18 ± 1
4-aminophenyl,33 ± 2,-20 ± 1
isopropenyl,33 ± 2,-21 ± 1
dimethylamino,34 ± 1,-24 ± 1
chloromethyl,34 ± 1,-18 ± 1
amino,34 ± 1,-24 ± 1
silyl,34 ± 1,-15 ± 1
fluoromethyl,34 ± 1,-18 ± 1
nitro,34 ± 1,-21 ± 1
tert-butyl,35 ± 1,-17 ± 1
hydroxymethyl,36 ± 1,-18 ± 1
benzyl,36 ± 1,-17 ± 1
methoxymethyl,36 ± 1,-17 ± 1
phenyl,37 ± 1,-20 ± 1
difluoromethyl,38 ± 1,-18 ± 1
dimethylphosphino,38 ± 1,-16 ± 1
trifluoromethyl,39 ± 1,-19 ± 1
allyl,40 ± 1,-18 ± 1
phenoxy,40 ± 2,-24 ± 1
2-oxopropyl,44 ± 2,-18 ± 1
trimethylsilyl,46 ± 2,-13 ± 1